Calculated barriers (gas phase, no zero-point energy; machine-learned potential, ±0.7 kcal/mol)

**C/C(=C/Cl)C(N)C(=O)PO**

| product | barrier (kcal/mol) | kind |
|---|---|---|
| C/C(=C/Cl)[C@@H](N)[C@H](O)P=O | 30 |  |
| C/C(=C/Cl)[C@@H](N)[C@@H](O)P=O | 30 |  |
| C[C@@H]1[C@H](N)C(=O)P(O)[C@@H]1Cl | 39 |  |
| C/C(=C/Cl)C(N)/C(O)=P\O | 54 | [1,3] hydrogen shift |
| C/C(=C/Cl)[C@@H](N)[C@H]1OP1O | 59 |  |

**CNN(Cl)/C(S)=C/N(C)OC**

| product | barrier (kcal/mol) | kind |
|---|---|---|
| C=N.CON(C)C/C(S)=N\Cl | 38 |  |

**O=C=C1N2C[SiH]12**

| product | barrier (kcal/mol) | kind |
|---|---|---|
| C=NC(=[SiH-])C#[O+] | 5 |  |
| O=[C-]C1=[Si]2C[NH+]12 | 19 | [1,2] hydrogen shift |